Isomers by computed energy, kcal/mol (gas phase, no zero-point energy; best shapes found; ±0.5 kcal/mol)

isomer,energy
C/C=C1\BOCC1,0.0
C=C/C(BO)=C/C,4.9
C/C=C/B1CCO1,7.5
C/C=C1\[BH2-][O+]=CC1,38.9

isomer,energy
PC1=CCCC1,0.0
CCC=C=CP,27.3
C#CC(P)CC,30.4